Addition: 6 computed examples (gas phase, no zero-point energy; relative to separate molecules; closed-shell steps only; from a machine-learned potential)

(reaction energy, barrier; kJ/mol)
- C=C(O)C(O)Br.C=NC(=S)Cl → C=C(OC/N=C(\S)Cl)C(O)Br: -59 ± 3, 53 ± 3
- C/C=C(/C)BO.CC(S)C(=N)S → C[C@H](BO)[C@@H](C)NC(=S)[C@@H](C)S: -125 ± 4, 89 ± 4
- CNC(=O)N=S.FC12CN1CO2 → CN/C(O)=N/S[C@@H]1N2CO[C@]12F: -136 ± 9, 99 ± 9
- CCC1=COC1.S=C1C[C-]2[S+]3OC123 → CCC1=COC1C1(S)C[C-]2[S+]3OC231: -96 ± 4, 99 ± 4
- CON1CC1=O.NCCNC=S → CON1CC1(O)N(C=S)CCN: -89 ± 4, 155 ± 4
- C=C(Cl)C(C)=O.C[C@@H](N)[C@@H](C)N → C/C(O)=C(\Cl)CC[C@@H](N)[C@@H](C)N: -68 ± 4, 243 ± 4